Computed reactions and their energies (gas phase, electronic energies; products apart; closed-shell steps only; machine-learned potential)

product, reaction energy (kcal/mol)

C#CCC(=O)C1CC1
c1coc(C2CC2)c1	-27.6 ± 0.3
C#C/C=C(/O)C1CC1	7.2 ± 0.3
C#C/C=C(\O)C1CC1	3.9 ± 0.3
C1=COC(C2CC2)C=1	44.7 ± 0.3
O=C(C1C=C1)C1CC1	17.3 ± 0.3
C=C=C.O=C=C1CC1	40.4 ± 0.3
C#CCC(O)=C1CC1	23.7 ± 0.3
O=C1CC2=CCCC12	-17.9 ± 0.3

C=CCC(=O)C1CC1
C=C/C=C(/O)C1CC1	9.8 ± 0.3
C#C.C=C(O)C1CC1	50.3 ± 0.3
C=CC.O=C=C1CC1	40.4 ± 0.3
C=CCC(=O)C(=C)C	-6.5 ± 0.3
C1=CC(C2CC2)OC1	8.2 ± 0.3
C1CC1.C=CC=C=O	29.1 ± 0.3

O=C(B(O)O)C1CC1
OB(O)C1=CCCO1	-6.7 ± 0.6
C=C/C=C(\O)B(O)O	-3.4 ± 0.6
C/C=C/C(=O)B(O)O	-8.3 ± 0.6
OB(O)C(O)=C1CC1	17.2 ± 0.6
C=C(C)C(=O)B(O)O	-8.2 ± 0.6

CCC(=O)C1CC1
CCC1=CCCO1	-1.4 ± 0.3
C/C=C/C(=O)CC	-6.3 ± 0.3
C=C/C=C(\O)CC	4.0 ± 0.3
C/C=C(/O)C1CC1	14.8 ± 0.3
C/C=C(\O)C1CC1	13.2 ± 0.3
CCC(O)=C1CC1	23.9 ± 0.3

O=C(CCl)C1CC1
ClCC1=CCCO1	-2.6 ± 0.5
C=CCC(=O)CCl	-2.1 ± 0.5
C=C/C=C(\O)CCl	1.1 ± 0.5
O/C(=C/Cl)C1CC1	12.4 ± 0.5
OC(CCl)=C1CC1	22.1 ± 0.5
C1CC1.O=C=CCl	39.4 ± 0.5
Cl.O=C1C[C@@H]2C[C@H]12	20.9 ± 0.5

O=C(c1ccc(Cl)cc1)C1CC1
C=CCC(=O)c1ccc(Cl)cc1	-2.4 ± 0.8
C=C/C=C(\O)c1ccc(Cl)cc1	3.0 ± 0.8
C=C(C)C(=O)c1ccc(Cl)cc1	-5.7 ± 0.8

O=C(c1ccc(F)cc1)C1CC1
C/C=C/C(=O)c1ccc(F)cc1	-6.3 ± 0.8
C=CCC(=O)c1ccc(F)cc1	-2.4 ± 0.8
OC(=C1CC1)c1ccc(F)cc1	22.4 ± 0.8
C=C(C)C(=O)c1ccc(F)cc1	-5.7 ± 0.8

CC(C)(C)C(=O)C1CC1
CC(C)(C)C1=CCCO1	-2.5 ± 0.4
C/C=C/C(=O)C(C)(C)C	-6.1 ± 0.4
C=CCC(=O)C(C)(C)C	-1.7 ± 0.4
C=C/C=C(\O)C(C)(C)C	3.7 ± 0.4
CC(C)(C)[C@@]1(O)[C@@H]2C[C@@H]21	33.5 ± 0.4
CC(C)(C)C(O)=C1CC1	23.0 ± 0.4
C=C.CC(C)(C)C=C=O	27.0 ± 0.4
CC(C)C.O=C=C1CC1	42.2 ± 0.4